Isomers by computed energy, kcal/mol (electronic energies, gas phase; best shapes found; ±0.6 kcal/mol)

FC(F)(F)C1C=NN=N1 < [N-]=[N+]=N/C=C/C(F)(F)F < N=NN=C=CC(F)(F)F < FC(F)(F)[C@@H]1[C@H]2N=NN21
0, 2, 30, 47

CC1=CC=NC1=O < C=C=C(C)N=C=O < CC#CCN=C=O < C=C=C(C)OC#N
0, 17, 18, 44

C1CSC2(C1)CNSC2 < SC12CCCN(C1)SC2 < C[C@@H]1C[C@]2(CNSC2)S1 < C=CCC1(S)CNSC1 < C=CCC(=S)CNSC < C=CCC(=S)CSNC
0, 3, 14, 19, 34, 35

COC(=O)/C=C/N=[N+]=[N-] < COC(=O)C1C=NN=N1 < COC(=O)C=C=NN=N < COC(=O)[C@@H]1[C@H]2N=NN21
0, 1, 27, 47

N#CCCCC(=O)CN < N#C[C@@H]1CC[C@]1(O)CN < N=C1NC[C@@]2(O)CC[C@@H]12 < N=C=CCCC(=O)CN
0, 10, 11, 27

C[SiH2]C1(C)O[SiH2]C(=N)N1C < C[SiH2]C(=N)N(C)C(=O)[SiH2]C < C/[SiH]=C(\O)N(C)C(=N)[SiH2]C < C/[SiH]=C([O-])\[N+](C)=C(/N)[SiH2]C
0, 9, 50, 52

O=C1OCOC1Br < O=COC(Br)C=O < OC1=C(Br)OCO1 < Br[C@@]12OCO[C@@H]1O2
0, 8, 34, 38

C[C@]1(F)[C@H](OP)[C@@H]2CP21 < CC1=P[C@@](C)(F)[C@@H]1OP < C=C1P[C@@](C)(F)[C@@H]1OP < C=C(COP)/P=C(\C)F < C=C([CH-][OH+]P)/P=C(/C)F < C=C=PC(C)(F)[CH-][OH+]P
0, 2, 9, 14, 97, 101

C=CC(C)(CC=O)ON=C=O ≈ C=CCC(C)(C=O)ON=C=O < C[C@@]1(ON=C=O)C[C@@H]2C[C@H]1O2
0, 0, 8

C/C=C\C=C(\O)C(=O)Cl < C=C[C@H]1C=C(O)[C@H](Cl)O1 < C[C@@H]1[C@@H]2OC(Cl)=C(O)[C@H]12
0, 12, 25